Substituent effects on [R]C#C with isoprene ([4+2] cycloaddition), computed (gas phase, electronic energies; relative to separate molecules; lowest routes found)

R = allyl: C#CCC=C.C=CC(=C)C → C=CCC1=CCC(C)=CC1

barrier, eV
C#CO.C=CC(=C)C → CC1=CCC(O)=CC1: 1.10 ± 0.01
C#COC.C=CC(=C)C → COC1=CCC(C)=CC1: 1.05 ± 0.02
C#CS.C=CC(=C)C → CC1=CCC(S)=CC1: 0.99 ± 0.03
C#CCC=C.C=CC(=C)C → C=CCC1=CCC(C)=CC1: 1.14 ± 0.02
C#C.C=CC(=C)C → CC1=CCC=CC1: 1.08 ± 0.01
C#CC1CCC1.C=CC(=C)C → CC1=CCC(C2CCC2)=CC1: 1.11 ± 0.02
C#CC(N)=O.C=CC(=C)C → CC1=CCC(C(N)=O)=CC1: 0.88 ± 0.03
C#CC=C.C=CC(=C)C → C=CC1=CCC(C)=CC1: 1.09 ± 0.02